Lowest calculated barriers found (electronic energies, gas phase; products apart; closed-shell steps only)

# CN/N=C(/SS)[Si@H](N)[C@@H](C)O
→ C=N.C[C@@H](O)[Si@@H](N)C(=N)SS: ΔE = -18 ± 3 kJ/mol; barrier 261 ± 9 kJ/mol

---

# N#C/N=C\OC1CC1
→ N#C/N=C\CCC=O: ΔE = -76 ± 2 kJ/mol; barrier 280 ± 2 kJ/mol
→ C1=CC1.N#C/N=C\O: ΔE = +161 ± 2 kJ/mol; barrier 323 ± 3 kJ/mol
→ N=C1N=COC12CC2: ΔE = -54 ± 2 kJ/mol; barrier 335 ± 2 kJ/mol
→ C=NC#N.O=C1CC1: ΔE = +134 ± 2 kJ/mol; barrier 360 ± 2 kJ/mol